Computed reactant, transition state and product (gas phase, no zero-point energy; ±1.3 kcal/mol)

CN(OO)N(Br)C=N → C=[N+]([O-])N(Br)C=N.O (loss of water)

Reactant (Å):
C -0.09 0.32 -1.87
N 0.53 0.13 -0.57
O 0.92 -1.18 -0.34
O -0.20 -2.12 -0.55
N -0.11 0.74 0.46
Br -1.95 0.18 0.83
C 0.68 0.81 1.64
N 0.31 0.83 2.85
H 0.58 -0.10 -2.61
H -0.21 1.38 -2.02
H -1.06 -0.19 -1.92
H -0.59 -2.14 0.34
H 1.73 0.93 1.37
H -0.69 0.68 2.94

Transition state (Å), 20.2 kcal/mol above it:
C 0.07 0.22 -1.67
N 0.49 0.03 -0.31
O 0.94 -1.09 0.03
O -1.16 -2.19 -1.62
N -0.07 0.88 0.63
Br -1.92 0.41 0.95
C 0.72 0.90 1.83
N 0.33 1.05 3.02
H 0.89 -0.04 -2.33
H -0.29 1.23 -1.82
H -0.74 -0.55 -1.84
H -0.50 -2.50 -0.98
H 1.77 0.87 1.58
H -0.69 1.03 3.09

Product (Å), at -40.3 kcal/mol:
C -0.00 0.59 -1.40
N -0.19 0.12 -0.20
O -0.10 -1.07 0.20
O 0.59 -2.33 -2.25
N -0.52 1.13 0.79
Br -2.27 0.84 1.41
C 0.48 1.10 1.82
N 0.34 1.36 3.04
H 0.27 -0.12 -2.16
H -0.15 1.65 -1.54
H 0.27 -3.19 -2.51
H 0.33 -2.21 -1.33
H 1.46 0.93 1.39
H -0.65 1.47 3.29

Changing bonds at start, saddle and product (Å; atoms numbered as listed): C1–H11 1.09, 1.12, 3.96; O3–O4 1.48, 2.89, 2.84; O4–H11 2.52, 1.71, 0.96